Calculated start, saddle point and product (gas phase, no zero-point energy; from a machine-learned potential, ±3 kJ/mol)

COC(F)/C(C)=C(/C)CF → CO/C=C(C)/C(C)=C/F.F (loss of hydrogen fluoride)

Start (Å)
C 3.374 -0.181 -0.300
O 2.091 0.323 -0.644
C 1.118 -0.039 0.248
F 1.344 0.619 1.468
C -0.240 0.341 -0.284
C -0.230 1.318 -1.423
C -1.344 -0.165 0.291
C -2.752 0.115 -0.147
C -1.282 -1.037 1.507
F -2.053 -2.182 1.308
H 3.353 -1.272 -0.250
H 4.051 0.133 -1.087
H 3.707 0.222 0.655
H 1.199 -1.103 0.485
H 0.389 2.178 -1.172
H -1.225 1.668 -1.668
H 0.209 0.867 -2.312
H -3.356 0.420 0.709
H -2.818 0.890 -0.902
H -3.205 -0.792 -0.545
H -0.281 -1.362 1.774
H -1.714 -0.510 2.360

Saddle point (Å), 204 kJ/mol above the start
C 3.311 -0.054 -0.004
O 2.085 0.200 -0.729
C 1.019 -0.308 -0.184
F 0.984 0.381 2.217
C -0.242 0.009 -0.649
C -0.412 0.848 -1.884
C -1.300 -0.260 0.223
C -2.641 0.318 -0.086
C -1.090 -0.903 1.500
F -2.248 -1.038 2.243
H 3.733 -0.997 -0.345
H 3.976 0.765 -0.250
H 3.090 -0.065 1.061
H 1.176 -0.946 0.672
H -0.561 1.899 -1.635
H -1.270 0.518 -2.466
H 0.472 0.778 -2.513
H -3.335 0.177 0.733
H -2.556 1.379 -0.320
H -3.036 -0.173 -0.977
H -0.607 -1.878 1.446
H -0.215 -0.202 2.023

Product (Å), +39 kJ/mol from the start
C 3.387 0.090 -0.218
O 2.179 -0.022 -0.956
C 1.088 -0.228 -0.175
F 0.008 0.400 2.969
C -0.155 0.011 -0.614
C -0.424 0.618 -1.961
C -1.311 -0.321 0.239
C -2.418 0.685 0.380
C -1.367 -1.521 0.825
F -2.382 -1.866 1.639
H 3.562 -0.809 0.376
H 4.186 0.206 -0.943
H 3.359 0.959 0.439
H 1.287 -0.603 0.824
H -0.918 1.584 -1.860
H -1.078 -0.024 -2.552
H 0.505 0.762 -2.505
H -3.167 0.348 1.091
H -2.021 1.644 0.710
H -2.903 0.843 -0.583
H -0.647 -2.314 0.695
H -0.436 0.009 2.256

Changing bonds at start, saddle and product (Å; atoms numbered as listed): C3–F4 1.40, 2.50, 3.38; C9–H22 1.09, 1.24, 2.29; F4–H22 3.38, 1.35, 0.93


ON1CN=C1C(Cl)=C=S → C=N/C(=N/O)C(Cl)=C=S (ring opening)

Start (Å)
O 1.415 0.838 -0.548
N 0.692 -0.387 -0.463
C -0.097 -0.742 -1.689
N -1.328 -0.742 -0.859
C -0.605 -0.252 0.095
C -0.947 0.224 1.413
Cl -2.612 0.254 1.858
C -0.038 0.646 2.279
S 1.009 1.142 3.301
H 2.304 0.581 -0.288
H -0.084 0.066 -2.414
H 0.166 -1.701 -2.128

Saddle point (Å), 79 kJ/mol above the start
O 0.298 1.505 -0.940
N 0.487 0.109 -0.929
C -0.597 -1.458 -1.383
N -0.312 -1.690 -0.068
C 0.068 -0.460 0.235
C 0.084 0.140 1.555
Cl -0.559 -0.790 2.863
C 0.558 1.342 1.851
S 1.083 2.731 2.276
H 0.967 1.810 -1.561
H -0.315 -2.197 -2.127
H -1.418 -0.803 -1.644

Product (Å), -55 kJ/mol from the start
O 0.803 1.794 -0.697
N 0.532 0.472 -1.063
C -0.777 -1.921 -1.219
N -0.052 -1.592 -0.228
C 0.180 -0.220 -0.036
C 0.075 0.267 1.334
Cl -0.645 -0.783 2.515
C 0.454 1.449 1.807
S 0.857 2.756 2.527
H 1.093 2.185 -1.525
H -0.915 -2.976 -1.426
H -1.259 -1.188 -1.865

Changing bonds at start, saddle and product (Å; atoms numbered as listed): N2–C3 1.50, 1.96, 2.73


C=C1SC1(S)[SiH2]CS → C=C(S)C(=S)[SiH2]CS

Start (Å)
C -1.396 -0.879 2.080
C -0.193 -0.742 1.543
S 1.253 -1.601 1.113
C 0.738 0.223 0.993
S 1.509 1.419 2.061
Si 0.460 0.823 -0.772
C -0.180 -0.551 -1.856
S -0.534 0.104 -3.517
H -1.754 -1.840 2.413
H -2.036 -0.014 2.187
H 1.122 0.858 3.215
H -0.516 1.925 -0.717
H 1.748 1.322 -1.295
H 0.491 -1.403 -1.911
H -1.137 -0.910 -1.474
H 0.687 0.590 -3.766

Saddle point (Å), 110 kJ/mol above the start
C -1.367 -0.919 1.558
C -0.011 -0.854 1.627
S 1.148 -2.048 2.075
C 0.665 0.318 1.110
S 1.959 1.070 1.859
Si 0.115 1.031 -0.572
C -0.220 -0.377 -1.740
S -0.494 0.289 -3.412
H -1.890 -1.784 1.939
H -1.945 -0.093 1.164
H 2.067 0.132 2.844
H -1.097 1.832 -0.335
H 1.214 1.884 -1.061
H 0.557 -1.139 -1.738
H -1.154 -0.862 -1.459
H 0.714 0.843 -3.565

Product (Å), -35 kJ/mol from the start
C -1.273 -1.105 1.498
C 0.036 -0.905 1.764
S 0.809 -1.868 3.011
C 0.790 0.099 1.000
S 2.388 0.377 1.219
Si -0.005 1.078 -0.419
C -0.059 -0.007 -1.943
S -0.672 0.946 -3.366
H -1.848 -1.853 2.024
H -1.788 -0.510 0.758
H 2.025 -1.325 2.816
H -1.376 1.514 -0.094
H 0.846 2.249 -0.670
H 0.904 -0.460 -2.171
H -0.778 -0.814 -1.804
H 0.261 1.905 -3.330

Changing bonds at start, saddle and product (Å; atoms numbered as listed): S3–C4 1.90, 2.60, 2.81; S5–H11 1.34, 1.36, 2.36; S3–H11 3.24, 2.49, 1.35